Computed reactions and barriers (gas phase, no zero-point energy; reactants and products apart; closed-shell steps only; from a machine-learned potential)

C=C1C(C)[C:1]1=[O:2].COCC1O[PH:3]1>>C=C1[C@@H](C)[C@H:1]1[O:2][P:3]1O[C@H]1COC
broken P3–H4; formed C1–H4, O2–P3
Ea = 30.9 ± 0.8 kcal/mol   energy change -44.5 ± 0.8 kcal/mol

CC1C(=[CH2:1])C1=[O:2].COCC1O[PH:3]1>>COC[C@@H]1O[P:3]1[CH2:1]C1=C([OH:2])[C@@H]1C
broken P3–H4; formed C1–P3, O2–H4
Ea = 37.9 ± 0.8 kcal/mol   energy change -19.8 ± 0.8 kcal/mol

N=C[C@@H]1O[C@@H](N)[C@@H:1]([OH:2])[S:3]1>>N=C[C@H](O[C@@H](N)[CH:1]=[O:2])[SH:3]
broken C1–S3, O2–H4; formed S3–H4
Ea = 50.2 ± 0.6 kcal/mol   energy change 14.5 ± 0.6 kcal/mol

N=C[C@H]1S[C@H](O)[C@H:2]([NH2:3])[O:1]1>>N=C[C@@H](S[C@H](O)[CH:2]=[NH:3])[OH:1]
broken O1–C2, N3–H4; formed O1–H4
Ea = 57.5 ± 0.6 kcal/mol   energy change 12.2 ± 0.6 kcal/mol

CN(C[C:2](=O)[Br:3])[OH:1]>>CN1C[C:2](=O)[O:1]1.[BrH:3]
broken O1–H4, C2–Br3; formed O1–C2, Br3–H4
Ea = 36.1 ± 0.6 kcal/mol   energy change 12.7 ± 0.6 kcal/mol

CN(O)[CH2:1][C:2](=O)[Br:3]>>CN(O)[CH:1]=[C:2]=O.[BrH:3]
broken C1–H4, C2–Br3; formed Br3–H4
Ea = 46.0 ± 0.6 kcal/mol   energy change 35.6 ± 0.5 kcal/mol

C[N:1]([OH:2])[CH2:3]C(=O)Br>>C/[N:1]=[CH:3]\C(=O)Br.[OH2:2]
broken N1–O2, C3–H4; formed O2–H4
Ea = 56.4 ± 0.5 kcal/mol   energy change -17.6 ± 0.5 kcal/mol

CN(C[C:2](Br)=[O:3])[OH:1]>>CN1C[C:2](Br)([OH:3])[O:1]1
broken O1–H4; formed O1–C2, O3–H4
Ea = 58.1 ± 0.5 kcal/mol   energy change 18.4 ± 0.5 kcal/mol

O=C(Br)C[N:2]([CH3:1])[OH:3]>>O=C(Br)C[N:2]=[CH2:1].[OH2:3]
broken C1–H4, N2–O3; formed O3–H4
Ea = 62.4 ± 0.5 kcal/mol   energy change -18.8 ± 0.5 kcal/mol

C[N:1](O)[CH2:2][C:3](=O)[Br:4]>>C[N:1](O)[C:3](=O)[CH2:2][Br:4]
broken N1–C2, C3–Br4; formed N1–C3, C2–Br4
Ea = 71.4 ± 2.1 kcal/mol   energy change -7.0 ± 0.5 kcal/mol

CCC(=[O:1])[CH2:2][P:3](C)[NH2:4]>>CCC([OH:1])=[CH2:2].C[P:3]=[NH:4]
broken C2–P3, N4–H5; formed O1–H5
Ea = 38.8 ± 0.6 kcal/mol   energy change 43.6 ± 0.6 kcal/mol

CC[C:1](CP(C)[NH2:3])=[O:2]>>CC[C:1]1([OH:2])CP(C)[NH:3]1
broken N3–H4; formed C1–N3, O2–H4
Ea = 51.9 ± 0.6 kcal/mol   energy change 13.6 ± 0.6 kcal/mol

CCC(=[O:1])[CH2:2]P(C)N>>CC/C([OH:1])=[CH:2]/P(C)N
broken C2–H3; formed O1–H3
Ea = 64.5 ± 0.6 kcal/mol   energy change 7.1 ± 0.6 kcal/mol

CP(N)C[C:3](=O)[CH2:2][CH3:1]>>CP(N)C[CH:3]=O.[CH2:1]=[CH2:2]
broken C1–H4, C2–C3; formed C3–H4
Ea = 87.9 ± 0.6 kcal/mol   energy change 34.4 ± 0.6 kcal/mol

CP(C[C:2](=O)[CH2:1]C)[NH2:3]>>CP1C[C:2](=O)[NH:3]1.C[CH3:1]
broken C1–C2, N3–H4; formed C1–H4, C2–N3
Ea = 92.9 ± 0.6 kcal/mol   energy change 10.6 ± 0.6 kcal/mol

CC[CH:1]1[C:2](OC)=[C:3]1[O:4]C#[N:5]>>CC[CH:1]([C:3]#[C:2]OC)[N:5]=C=[O:4]
broken C1–C2, C3–O4; formed C1–N5
Ea = 30.0 ± 0.7 kcal/mol   energy change -43.7 ± 0.7 kcal/mol

CC[CH:1]1C(OC)=[C:2]1[O:3]C#[N:4]>>C(=[O:3])=[NH:4].CC[C:1]1=[C:2]=C1OC
broken C1–H5, C2–O3; formed N4–H5
Ea = 48.4 ± 0.7 kcal/mol   energy change -7.5 ± 0.7 kcal/mol

CC[CH:1]1C(OC)=C1[O:2][C:3]#N>>CC[C:1]1=C(OC)C1=[O:2].N#[CH:3]
broken C1–H4, O2–C3; formed C3–H4
Ea = 58.0 ± 0.7 kcal/mol   energy change -23.9 ± 0.7 kcal/mol

C/C(=[CH:1]/C)[S:2][S:3]Cl>>CC([CH:1](C)[S:3]Cl)=[S:2]
broken S2–S3; formed C1–S3
Ea = 37.3 ± 0.5 kcal/mol   energy change 5.7 ± 0.5 kcal/mol

C/C(S[S:2][Cl:3])=[CH:1]/C>>CC(=S=[S:2])[CH:1](C)[Cl:3]
broken S2–Cl3; formed C1–Cl3
Ea = 46.9 ± 2.1 kcal/mol   energy change 2.8 ± 0.5 kcal/mol

C/C(=C/[CH3:1])S[S:2][Cl:3]>>CC(C=[CH2:1])=S=[S:2].[ClH:3]
broken C1–H4, S2–Cl3; formed Cl3–H4
Ea = 50.4 ± 2.1 kcal/mol   energy change 16.9 ± 0.5 kcal/mol

C/C(=C/[CH3:1])[S:2][S:3]Cl>>CC(C=[CH2:1])=[S:2].Cl[SH:3]
broken C1–H4, S2–S3; formed S3–H4
Ea = 51.7 ± 0.5 kcal/mol   energy change 30.1 ± 0.5 kcal/mol

SC[C:3]1(S)C(=[CH2:1])[NH:2]1>>SC[C:3]1(S)C(=[NH:2])[CH2:1]1
broken N2–C3; formed C1–C3
Ea = 28.3 ± 2.1 kcal/mol   energy change -5.5 ± 0.5 kcal/mol

SC[C:3]1([SH:4])C(=[CH2:1])[NH:2]1>>SC[C:3](C([CH3:1])=[NH:2])=[S:4]
broken N2–C3, S4–H5; formed C1–H5
Ea = 38.1 ± 2.1 kcal/mol   energy change -31.7 ± 0.5 kcal/mol

C=C1[NH:1][C:2]1(CS)[SH:3]>>C=C1[N:1]=[C:2]1CS.[SH2:3]
broken N1–H4, C2–S3; formed S3–H4
Ea = 59.4 ± 0.5 kcal/mol   energy change 24.9 ± 0.5 kcal/mol

C=[C:1]1[NH:2][C:3]1(S)CS>>C=[CH:1]/[N:2]=[C:3](/S)CS
broken C1–C3, N2–H4; formed C1–H4
Ea = 68.9 ± 0.5 kcal/mol   energy change -22.5 ± 0.5 kcal/mol

CO[C@@H]1[C@:1](C)([SH:2])[C@@:3]1(C)Cl>>CO[C@H]([C:1](C)=[S:2])[C@H:3](C)Cl
broken C1–C3, S2–H4; formed C3–H4
Ea = 56.1 ± 0.6 kcal/mol   energy change -11.9 ± 0.6 kcal/mol

C[O:1][C@@H:2]1[C@:3](C)(S)[C@@:4]1(C)Cl>>C[O:1][C:4](C)(Cl)/[CH:2]=[C:3](/C)S
broken O1–C2, C3–C4; formed O1–C4
Ea = 65.6 ± 2.1 kcal/mol   energy change -13.1 ± 0.6 kcal/mol

C/N=N/C(C)=[NH:3].ClP1[O:1][O:2]1>>C/N=N/C(C)=[NH+:3]\[O:2]P(Cl)[O-:1]
broken O1–O2; formed O2–N3
Ea = 5.5 ± 0.7 kcal/mol   energy change -44.7 ± 0.7 kcal/mol

CC(=N)/N=[N:4]/C.Cl[P:1]1[O:2][O:3]1>>CC(=N)/N=[N+:4](/C)[P:1](Cl)(=[O:2])[O-:3]
broken O2–O3; formed P1–N4
Ea = 20.6 ± 2.1 kcal/mol   energy change -102.5 ± 0.7 kcal/mol

CC(=N)/[N:4]=N/[CH3:3].Cl[P:1]1O[O:2]1>>CC(=N)[N:4](N=[CH2:3])[P:1](Cl)O[OH:2]
broken P1–O2, C3–H5; formed P1–N4, O2–H5
Ea = 45.9 ± 0.8 kcal/mol   energy change -15.5 ± 0.7 kcal/mol

CC1=C([C:2](C#[CH:1])(ON)[N:3]=[NH:4])C1>>CC1=C([C:2](=C=[CH2:1])ON)C1.[N:3]#[N:4]
broken C2–N3, N4–H5; formed C1–H5
Ea = 8.6 ± 0.8 kcal/mol   energy change -60.2 ± 0.8 kcal/mol

C#C[C:1](ON)(C1=[C:4](C)C1)[N:2]=[NH:3]>>C#C/[C:1](ON)=C1/C[CH:4]1C.[N:2]#[N:3]
broken C1–N2, N3–H5; formed C4–H5
Ea = 9.5 ± 0.8 kcal/mol   energy change -70.4 ± 0.8 kcal/mol

CC1=C([C:2](C#[CH:1])(N=N)[O:3][NH2:4])C1>>CC1=C([C:2](=C=[CH2:1])N=N)C1.[O:3]=[NH:4]
broken C2–O3, N4–H5; formed C1–H5
Ea = 44.1 ± 0.8 kcal/mol   energy change 18.2 ± 0.8 kcal/mol

C[C@](P)(OC(=O)Cl)[C@@H:1]([NH2:2])[Cl:3]>>CC(P)(OC(=O)Cl)[CH:1]=[NH:2].[ClH:3]
broken C1–Cl3, N2–H4; formed Cl3–H4
Ea = 24.8 ± 0.7 kcal/mol   energy change 17.2 ± 0.7 kcal/mol

C[C@](P)(O[C:1](=O)[Cl:2])[C@H](Cl)[NH2:3]>>C[C@]1(P)O[C:1](=O)[NH:3][C@H]1Cl.[ClH:2]
broken C1–Cl2, N3–H4; formed C1–N3, Cl2–H4
Ea = 32.5 ± 0.7 kcal/mol   energy change -6.2 ± 0.7 kcal/mol

C[C@:1]([C@@H](N)Cl)([PH2:2])[O:3]C(Cl)=[O:4]>>C[C:1](C(N)Cl)=[PH:2].ClC(=[O:3])[OH:4]
broken C1–O3, P2–H5; formed O4–H5
Ea = 41.3 ± 0.7 kcal/mol   energy change 12.3 ± 0.7 kcal/mol

N[C@@H](Cl)[C@:2](P)([CH3:1])[O:3]C(Cl)=[O:4]>>ClC(=[O:3])[OH:4].NC(Cl)[C:2](P)=[CH2:1]
broken C1–H5, C2–O3; formed O4–H5
Ea = 44.5 ± 0.7 kcal/mol   energy change 15.1 ± 0.7 kcal/mol

C[C@](P)(O[C:1](Cl)=[O:2])[C@H](Cl)[NH2:3]>>C[C@]1(P)O[C@:1](Cl)([OH:2])[NH:3][C@H]1Cl
broken N3–H4; formed C1–N3, O2–H4
Ea = 48.0 ± 0.7 kcal/mol   energy change 4.4 ± 0.7 kcal/mol

CCC(=[O:1])[CH:2]=C(Cl)Cl>>CCC([OH:1])=[C:2]=C(Cl)Cl
broken C2–H3; formed O1–H3
Ea = 62.8 ± 0.6 kcal/mol   energy change 23.4 ± 0.6 kcal/mol

O=[C:3](C=[C:4](Cl)Cl)[CH2:2][CH3:1]>>O=[C:3]=C[CH:4](Cl)Cl.[CH2:1]=[CH2:2]
broken C1–H5, C2–C3; formed C4–H5
Ea = 67.6 ± 0.6 kcal/mol   energy change 31.6 ± 0.6 kcal/mol

C[CH2:1]C(C=C(Cl)Cl)=[O:2]>>C/[CH:1]=C(\C=C(Cl)Cl)[OH:2]
broken C1–H3; formed O2–H3
Ea = 68.7 ± 0.6 kcal/mol   energy change 9.6 ± 0.6 kcal/mol

O=C(C=[C:2](Cl)[Cl:3])C[CH3:1]>>O=C1C=[C:2](Cl)[CH2:1]C1.[ClH:3]
broken C1–H4, C2–Cl3; formed C1–C2, Cl3–H4
Ea = 78.1 ± 0.6 kcal/mol   energy change -10.5 ± 0.6 kcal/mol

CCC(=O)[CH:1]=[C:2](Cl)[Cl:3]>>CCC(=O)[C:1]#[C:2]Cl.[ClH:3]
broken C1–H4, C2–Cl3; formed Cl3–H4
Ea = 80.4 ± 0.6 kcal/mol   energy change 34.4 ± 0.6 kcal/mol